Calculated relative energies of isomers, kcal/mol (gas phase, electronic energies; best shapes found; ±0.5 kcal/mol)

C=C/C=N/CN  0.0
C=C=CNCN  19.4
C=C1[CH-]NC[NH2+]1  53.1

---

C/C=C1/[C@@H]2CCC(=O)[C@H]1OC2  0.0
C/C=C1\C(=C=O)OCC1CC  28.3
C/C=C1\C2=C(O)CCC1CO2  42.9
C=CC1=C2OC[C@@H]1CC[C@@H]2O  45.6
CCC1=C2OCC1CC=C2O  56.0

---

O=CC(P)=C=CO  0.0
O=CC#CC(O)P  9.3
OC=C=C=C(O)P  16.4
OC=C=C1OC1P  32.8

---

C[C@@H]1P2[C@H](Cl)[C@@]12C=S  0.0
C[C@@H]1P[C@H](Cl)C1=C=S  5.7
C=CPC(Cl)C#CS  24.9

---

CC#CCCC#N  0.0
[C-]#[N+]CCC#CC  22.6
CC#CCC1C=N1  44.8
C=C=C(C)N1C=C1  83.5

---

CCN/N=C/CSC  0.0
CCNN/C=C/SC  8.7
CC[NH2+]N/[C-]=C/SC  75.3